Calculated relative energies of isomers, kJ/mol (electronic energies, gas phase; best shapes found)

isomer,energy
CCC(=O)N(C)C1C=N1,0
CC/C(=N/C)OC1C=N1,90 ± 3
CC/C(=N/C)ON1C=C1,315 ± 3

---

isomer,energy
C/C(F)=C(\CCl)C(C)F,0
C=C([C@@H](C)F)[C@](C)(F)Cl,5 ± 3
C/C(Cl)=C(/CF)C(C)F,18 ± 3
C/C=C(/CF)C(C)(F)Cl,20 ± 3

---

isomer,energy
ClC1NOCS1,0
S=CNOCCl,9 ± 2
C=[S+]C(Cl)N[O-],199 ± 9

---

isomer,energy
CC1=C(O)OCCS1,0
CC(=C=O)SCCO,45 ± 2
C=COC(O)C(C)=S,72 ± 2

---

isomer,energy
N/N=C1/C(=O)CCNC1=O,0
N=CCC(=O)/C(C=O)=N/N,121 ± 3
N/N=C1\C(=O)N2CCC12O,201 ± 3

---

isomer,energy
C/C=C(Br)/N=C(\C)C(C)O,0
C=C(/N=C(/Br)CC)C(C)O,11 ± 3
CC/C(Br)=N\[C@@]1(C)O[C@@H]1C,38 ± 3

---

isomer,energy
FCN1OCS1,0
FN1CSCO1,9 ± 2
F[S+]1C[N-]OC1,162 ± 9

---

isomer,energy
NC/N=C/N=S,0
NC/N=C\N=S,2 ± 9
S/N=C/N1CN1,66 ± 9
[NH-]N1CN=[S+]C1,149 ± 9
S=NCN1CN1,156 ± 9

---

isomer,energy
C[C@@H]1OCC[C@H]1N,0
C/C=C(\N)CCO,16 ± 2
C/C=C(\[NH3+])[CH-]CO,274 ± 2

---

isomer,energy
C[C@@H]1C(C)(C)C[C@H](C)[C@]1(C)F,0
C=C(C)[C@@H](C)[C@@](C)(F)C(C)C,87 ± 3
C=C(F)C(C)C(C)(C)CCC,99 ± 3